Calculated relative energies of isomers, kcal/mol (electronic energies, gas phase; best shapes found; ±0.7 kcal/mol)

C=C(CC)C(=S)NO  0
C=C(CC)/C(S)=N\O  7
CC/C(C)=C(\S)N=O  14

CCNC(=S)/C(CF)=N/O  0
NCCC(=S)/C(CF)=N/O  15
O/N=C(\CF)C1(S)CCN1  26
O/N=C(\CF)C1([S-])CC[NH2+]1  34
O=N[C@H](CF)[C@@]1(S)CCN1  44